Calculated barriers (gas phase, no zero-point energy; relative to separate molecules; closed-shell steps only)

Reactant: CC[C@@H]1BN=C[C@](N)(OC)C1
Product: C=NBC(CC)CC(=N)OC
Barrier: 2.72 ± 0.03 eV

Reactant: CN1CC(=N)N1.NC1CNS1
Product: CN(N)CC(=N)N1CC(N)S1
Barrier: 1.82 ± 0.03 eV

Reactant: CNC(=S)CCl.N#C[S+]1[BH2-]C1
Product: C/N=C(\CCl)SC(=N)[S+]1[BH2-]C1
Barrier: 0.91 ± 0.03 eV

Reactant: CNC(=S)CCl.N#C[S+]1[BH2-]C1
Product: C/N=C(/CCl)SC(=N)[S+]1[BH2-]C1
Barrier: 1.68 ± 0.03 eV

Reactant: CNC(=S)CCl.N#C[S+]1[BH2-]C1
Product: CN(C(=N)[S+]1[BH2-]C1)C(=S)CCl
Barrier: 2.62 ± 0.03 eV

Reactant: CNC(=S)CCl.N#C[S+]1[BH2-]C1
Product: C/N=C(\CCl)S/N=C\[S+]1[BH2-]C1
Barrier: 3.14 ± 0.03 eV

Reactant: C[C@@]1(O)O[C@H]2COC=C21
Product: CC(=O)C1=COCC1O
Barrier: 1.11 ± 0.02 eV

Reactant: C[C@@]1(O)O[C@H]2COC=C21
Product: CC(=O)OC1C=COC1
Barrier: 2.02 ± 0.02 eV

Reactant: C[C@@]1(O)O[C@H]2COC=C21
Product: C=C1OC2COC=C12.O
Barrier: 3.03 ± 0.02 eV

Reactant: CC1=C(F)CN(C)C1
Product: C=C(C)C1(F)CN1C
Barrier: 2.91 ± 0.09 eV

Reactant: CC1=C(F)CN(C)C1
Product: CC1=CC(F)N(C)C1
Barrier: 3.21 ± 0.03 eV

Reactant: C=C=C(CN=C)OC(=O)Cl
Product: C=NCC#CCOC(=O)Cl
Barrier: 1.77 ± 0.03 eV

Reactant: C=C=C(CN=C)OC(=O)Cl
Product: C#N.C=CC(=C)OC(=O)Cl
Barrier: 1.77 ± 0.03 eV

Reactant: C=C=C(CN=C)OC(=O)Cl
Product: C=C1CN(C(=O)Cl)CC1=O
Barrier: 1.98 ± 0.09 eV

Reactant: C=C=C(CN=C)OC(=O)Cl
Product: C#CC1(OC(=O)Cl)CN1C
Barrier: 2.21 ± 0.03 eV

Reactant: C=C=C(CN=C)OC(=O)Cl
Product: C=C=C=CN=C.O=C(O)Cl
Barrier: 2.26 ± 0.03 eV

Reactant: C=C=C(CN=C)OC(=O)Cl
Product: C=C1C(=O)CN1CC(=O)Cl
Barrier: 2.72 ± 0.03 eV

Reactant: C=C=C(CN=C)OC(=O)Cl
Product: C=C=C1C=NCOC(Cl)O1
Barrier: 2.78 ± 0.03 eV